Isomers by computed energy, kJ/mol (gas phase, no zero-point energy; best shapes found; machine-learned potential)

| isomer | energy |
|---|---|
| C=C(O)C(=C)CO | 0 |
| CC(=O)C1COC1 | 10 ± 1 |
| CC(O)=C1COC1 | 60 ± 1 |

| isomer | energy |
|---|---|
| CCS(=O)Br | 0 |
| CS(=O)CBr | 55 ± 1 |
| C[S+](O)[CH-]Br | 171 ± 1 |
| [CH2-][S+](O)CBr | 179 ± 2 |
| [CH2-][S+](C)OBr | 282 ± 2 |

| isomer | energy |
|---|---|
| CC(=O)C(C)(Cl)Br | 0 |
| C=C(Cl)C(C)(O)Br | 42 ± 2 |
| C=C(Cl)C(O)CBr | 54 ± 2 |
| C[C@]1(O)C[C@@]1(Cl)Br | 107 ± 2 |

| isomer | energy |
|---|---|
| CC=C=C(C)N=C(C)C | 0 |
| C=C=C(CC)N=C(C)C | 8 ± 3 |
| C=C=C(CC)NC(=C)C | 30 ± 3 |
| C=C(C)N1C(C)=C1CC | 162 ± 3 |

| isomer | energy |
|---|---|
| CC(=O)C(C)CBr | 0 |
| CC(CBr)CC=O | 29 ± 2 |
| C/C(=C\CO)CBr | 73 ± 2 |
| OC[C@@H]1C[C@@H]1CBr | 98 ± 2 |
| C[C@H](CBr)[C@@H]1CO1 | 117 ± 2 |

| isomer | energy |
|---|---|
| C=CC1=C(O)CC1 | 0 |
| C=C=C=C(O)CC | 66 ± 1 |
| CC#CC1(O)CC1 | 81 ± 1 |
| CC(O)=C=C1CC1 | 113 ± 1 |
| C/C=C1/OC12CC2 | 148 ± 1 |

| isomer | energy |
|---|---|
| COC1=C(N=O)CC1=S | 0 |
| C=C(N=O)C(=C=S)OC | 36 ± 9 |
| COC(=C=S)C1=NOC1 | 41 ± 9 |
| C=[O+]/C(=C/[S-])C(=C)N=O | 159 ± 9 |

| isomer | energy |
|---|---|
| CNC1=C(C)C(C)=PC1 | 0 |
| C/N=C1\CPC(C)=C1C | 2 ± 3 |
| C/N=C1\CP2[C@H](C)[C@@]12C | 62 ± 3 |

| isomer | energy |
|---|---|
| C/C=C/CBr | 0 |
| C=CC(C)Br | 1 ± 1 |
| C/C=C\CBr | 5 ± 1 |
| C=CCCBr | 10 ± 1 |
| BrCC1CC1 | 31 ± 1 |

| isomer | energy |
|---|---|
| COC(=O)CBr | 0 |
| COCC(=O)Br | 58 ± 2 |
| CO/C(O)=C/Br | 105 ± 2 |
| OC1(CBr)CO1 | 109 ± 2 |
| CO/C(O)=C\Br | 119 ± 2 |
| COC1(Br)CO1 | 167 ± 2 |